Isomers, calculated energies in kJ/mol (gas phase, no zero-point energy; best shapes found; machine-learned potential)

C/C=C1/COS(=N)C1=N  0
C/C=C(\C#N)CONS  44 ± 3
C/C=C1/CONSC1=N  46 ± 3
C=CC1=C(N)SNOC1  47 ± 3
C=CC(=C)C(=N)SNO  67 ± 3
C=CC(=C=N)CONS  155 ± 3

CC/C=C(/C)CC  0
C/C=C/C(C)CC  2 ± 1
C=C(CC)CCC  3 ± 1
CC[C@@H]1C[C@@H]1CC  35 ± 1

NCc1ncccc1N  0
N=C1C=CCN=C1CN  114 ± 3
N=C1C=CC=NC1CN  128 ± 3
N=C1CC=CN=C1CN  129 ± 3
C[NH2+][c-]1ncccc1=N  145 ± 3
NC1=CCC=NC12CN2  163 ± 3
NCC1=NC=C[C@@H]2N[C@H]12  200 ± 3

NN(S)C1CC1=O  0
NN(S)[C]CC=O  39 ± 2
[NH3+]N([S-])C1CC1=O  90 ± 2